Computed reactions and their energies (electronic energies, gas phase; products apart; ±2 kJ/mol)

C/C=C(/N)C(O)C=O
* C=C[C@]1(N)[C@H](O)[C@@H]1O, ΔE = 114 kJ/mol
* C=C/C(N)=C(/O)CO, ΔE = 24 kJ/mol
* C/C=C([NH3+])\C(O)=C\[O-], ΔE = 176 kJ/mol  ([1,3] hydrogen shift)
* C/C=C(/N)C=O.[C-]#[O+].[H][H], ΔE = 104 kJ/mol
* C[C@@H]1[C@@H](N)[C@@]1(O)C=O, ΔE = 34 kJ/mol
* C/C=C(N)\C(O)=C/O, ΔE = 30 kJ/mol  ([1,3] hydrogen shift)
* CC=C=N.O=CCO, ΔE = 135 kJ/mol